Calculated start, saddle point and product (gas phase, electronic energies; ±0.5 kcal/mol)

C=C/C=C/SC.[NH4+] → C=CC/C=[S+]/C.N (hydrogen transfer between molecules)

Start (Å)
C 0.288 -0.788 -0.058
C -0.842 -1.009 -0.751
C -0.997 -0.720 -2.178
C -0.347 0.249 -2.831
S 0.345 -0.936 1.687
C 2.121 -1.025 1.986
H 1.197 -0.449 -0.546
H -1.691 -1.452 -0.239
H -1.704 -1.337 -2.717
H 0.343 0.915 -2.326
H -0.484 0.397 -3.891
H 2.257 -1.004 3.062
H 2.505 -1.960 1.590
H 2.632 -0.178 1.536
N -1.225 1.742 1.117
H -1.369 1.431 0.154
H -2.117 1.786 1.602
H -0.600 1.029 1.569
H -0.788 2.660 1.125

Saddle point (Å), 17.9 kcal/mol above the start
C 0.314 -0.911 0.255
C -0.932 -0.616 -0.332
C -1.011 -0.502 -1.822
C -0.264 0.338 -2.536
S 0.495 -1.453 1.818
C 2.284 -1.398 2.060
H 1.219 -0.704 -0.311
H -1.786 -1.086 0.153
H -1.731 -1.144 -2.313
H 0.450 1.008 -2.069
H -0.337 0.374 -3.612
H 2.457 -1.773 3.065
H 2.774 -2.044 1.339
H 2.637 -0.375 1.986
N -1.421 2.008 0.472
H -1.046 0.564 0.078
H -2.423 2.077 0.611
H -0.975 2.334 1.321
H -1.176 2.650 -0.272

Product (Å), 14.0 kcal/mol from the start
C 0.321 -0.801 0.549
C -0.968 -0.344 0.004
C -0.903 -0.662 -1.481
C -0.612 0.257 -2.399
S 0.456 -2.097 1.524
C 2.223 -2.295 1.802
H 1.222 -0.278 0.242
H -1.810 -0.839 0.486
H -1.086 -1.693 -1.757
H -0.425 1.286 -2.125
H -0.580 0.001 -3.448
H 2.338 -2.657 2.820
H 2.598 -3.034 1.099
H 2.727 -1.342 1.679
N -1.159 2.989 0.169
H -1.028 0.744 0.141
H -2.161 3.126 0.220
H -0.777 3.449 0.988
H -0.850 3.540 -0.621

Changing bonds at start, saddle and product (Å; atoms numbered as listed): N15-H16 1.02, 1.54, 2.25; C2-H16 2.66, 1.25, 1.10